Calculated reactions (electronic energies, gas phase; relative to separate molecules; closed-shell steps only)

reaction, barrier (kcal/mol)
CCC(CC)=C(C)F -> C=C=C(CC)CC.F | 69.7 ± 0.6
CCC(CC)=C(C)F -> C/C=C(\CC)C(C)F | 90.3 ± 0.6
CCC(CC)=C(C)F -> CC/C(C)=C(/F)CC | 101.5 ± 0.6
Cl[SiH2]c1ccncc1 -> Cl[SiH2]c1c[c-][nH+]cc1 | 88.8 ± 0.6
Cl[SiH2]c1ccncc1 -> Cl[SiH2]C1C=C=CC=N1 | 94.5 ± 0.6
Cl[SiH2]c1ccncc1 -> Cl[Si@@H]1C2=CCN=C[C@H]21 | 97.6 ± 0.6
Cl[SiH2]c1ccncc1 -> Cl[Si@@H]1C2=CCN=C[C@@H]21 | 101.4 ± 0.6
CC1CC=CCS1 -> C=CC=C.CC=S | 51.7 ± 0.5
CC1CC=CCS1 -> C=C[C@@H]1C[C@@H](C)S1 | 64.1 ± 2.1
CC1CC=CCS1 -> C=CCCC(C)=S | 68.8 ± 0.5
CC1CC=CCS1 -> C/C=C\C=C/CS | 75.4 ± 0.5
CC1CC=CCS1 -> CCC/C=C\C=S | 77.3 ± 2.1
CC1=CC1CS.N=C/C(Cl)=C\N -> C[C@@]1(C(Cl)(C=N)C=N)C[C@H]1CS | 25.2 ± 0.8
CC1=CC1CS.N=C/C(Cl)=C\N -> C[C@@]12NC=C(Cl)[C@@H](N)[C@@H]1[C@H]2CS | 27.3 ± 0.8
CC1=CC1CS.N=C/C(Cl)=C\N -> C[C@@]1(C(Cl)(C=N)C=N)C[C@@H]1CS | 30.5 ± 0.8
CC1=CC1CS.N=C/C(Cl)=C\N -> C[C@@H]1[C@@H](CS)[C@H]1C(Cl)(C=N)C=N | 33.0 ± 0.9